Lowest calculated barriers found (gas phase, electronic energies; reactants and products apart)

reaction, barrier, reaction energy (kcal/mol)
CC1=CCC1.CCC(=N)S>>CCC(=S)NC1(C)CCC1,24 ± 1,-35 ± 1
CC1=CCC1.CCC(=N)S>>CCC(=S)N[C@H]1CC[C@@H]1C,27 ± 1,-36 ± 1
CC1=CCC1.CCC(=N)S>>CC[C@](N)(S)[C@]1(C)C=CC1,40 ± 1,-13 ± 1
CC1=CCC1.CCC(=N)S>>CCC(=N)SC1(C)CCC1,41 ± 1,-27 ± 1
CC#CC(=O)C(O)(Br)ONC>>Br.CC#CC(=O)C(=O)ONC,25 ± 1,4 ± 1
COC(=O)C1=C(N)CN=C=N1>>CO/C(O)=C1\N=C=NCC1=N,15 ± 1,15 ± 1
COC(=O)C1=C(N)CN=C=N1>>C=C(N)/C(=N\C#N)C(=O)OC,27 ± 1,-19 ± 1
COC(=O)C1=C(N)CN=C=N1>>COC(=O)[C@]12N=C1N=C[C@@H]2N,62 ± 1,26 ± 1
COC(=O)C1=C(N)CN=C=N1>>COC(=O)c1ncncc1N,67 ± 1,-58 ± 1
COC(=O)C1=C(N)CN=C=N1>>CO/C([O-])=C1/[N+]#CN=CC1N,70 ± 2,28 ± 1
C=CC(=O)OCC(C)O>>C=C[C@]1(O)OC[C@@H](C)O1,46 ± 1,9 ± 1
C=CC(=O)OCC(C)O>>CC1COC(=O)CCO1,67 ± 1,-2 ± 1
C=CC(=O)OCC(C)O>>CC(O)C=O.CC=C=O,67 ± 1,29 ± 1
C=CC(=O)OCC(C)O>>C=CC(=O)O/C=C/C.O,70 ± 1,14 ± 1
C=CC(=O)OCC(C)O>>C=CCOC(=O)C=C.O,70 ± 1,17 ± 1
C=CC(=O)OCC(C)O>>C=C=C(O)OCC(C)O,79 ± 1,43 ± 1
C=CC(=O)OCC(C)O>>C=CC(=O)OC.CC=O,96 ± 1,16 ± 1
N=C1CCNC=C1O>>NC1=C([O-])C=[NH+]CC1,20 ± 1,17 ± 1
N=C1CCNC=C1O>>NC1=C(O)C=NCC1,80 ± 1,4 ± 1
N=C1CCNC=C1O>>C=C.N=C=C(O)C=N,82 ± 1,56 ± 1
N=C1CCNC=C1O>>CCN/C=C(/O)C#N,105 ± 1,13 ± 1
COC(F)=C=C=C1OCC1C>>C=CCOC#C/C=C(\F)OC,51 ± 1,-2 ± 1